Calculated barriers (gas phase, electronic energies; relative to separate molecules; closed-shell steps only; from a machine-learned potential)

{"reactant": "C[C@H](N)SC1=NC[C@]12CN2", "reactions_kcal_mol": [{"product": "CC=N.S=C1NCC12CN2", "barrier": 23, "error": 1}, {"product": "CC=[NH2+].[S-]C1=NCC12CN2", "barrier": 32, "error": 1, "type": "dissociation"}, {"product": "C=CN.S=C1NCC12CN2", "barrier": 32, "error": 1}, {"product": "C=[NH+][C-]1CN=C1SC(C)N", "barrier": 50, "error": 1, "type": "ring opening"}, {"product": "CC(N)SC1=NC/C1=C\\N", "barrier": 65, "error": 1}, {"product": "C/N=C1/CN=C1SC(C)N", "barrier": 66, "error": 1}, {"product": "CC(N)SC1=NC=C1CN", "barrier": 83, "error": 2}]}
{"reactant": "C=CC1=NCCCCN1", "reactions_kcal_mol": [{"product": "C=C=C1NCCCCN1", "barrier": 59, "error": 1, "type": "[1,3] hydrogen shift"}, {"product": "C/C=C1/[N-]CCCC=[NH+]1", "barrier": 73, "error": 2, "type": "[1,5] hydrogen shift"}, {"product": "C=CC1(N=C)CCCN1", "barrier": 80, "error": 2, "type": "[1,3] shift of a group"}, {"product": "C1CCN2CCC2=NC1", "barrier": 81, "error": 2}, {"product": "C1=NCCCCN=1.C=C", "barrier": 83, "error": 1, "type": "loss of ethylene"}, {"product": "C=C/C(N=C)=N/CCC", "barrier": 106, "error": 1}]}
{"reactant": "CC1=NCNC(C)=C1C", "reactions_kcal_mol": [{"product": "CC1=C(C)C(C)NC=N1", "barrier": 53, "error": 1, "type": "[1,5] hydrogen shift"}, {"product": "C=C1NCNC(C)=C1C", "barrier": 64, "error": 1, "type": "[1,3] hydrogen shift"}, {"product": "CC1=NCN2[C@H](C)[C@@]12C", "barrier": 86, "error": 1}]}
{"reactant": "CCC/C(N)=N/C(F)=S", "reactions_kcal_mol": [{"product": "CCCC(=N)/N=C(/F)S", "barrier": 14, "error": 1, "type": "[1,5] hydrogen shift"}, {"product": "CCCC(=N)N=C=S.F", "barrier": 22, "error": 1, "type": "loss of hydrogen fluoride"}, {"product": "C=C.C=C(N)NC(F)=S", "barrier": 67, "error": 1, "type": "loss of ethylene"}]}
{"reactant": "O=C([SiH3])C1CCCC1", "reactions_kcal_mol": [{"product": "OC(=[SiH2])C1CCCC1", "barrier": 57, "error": 1, "type": "[1,3] hydrogen shift"}, {"product": "C=CCC/C=C(\\O)[SiH3]", "barrier": 64, "error": 1}, {"product": "C1=CCCC1.O=C[SiH3]", "barrier": 64, "error": 1}, {"product": "OC([SiH3])=C1CCCC1", "barrier": 70, "error": 1, "type": "[1,3] hydrogen shift"}, {"product": "[SiH3]C1=CCCCCO1", "barrier": 81, "error": 2, "type": "[1,3] shift of a group"}, {"product": "C1CCCC1.O=C=[SiH2]", "barrier": 84, "error": 1}]}
{"reactant": "C/N=N/C1C=C(N)O1", "reactions_kcal_mol": [{"product": "C/N=N/C=C/C(N)=O", "barrier": 18, "error": 1, "type": "ring opening"}, {"product": "C/N=N/C=C\\C(N)=O", "barrier": 23, "error": 1, "type": "ring opening"}, {"product": "CNN1[C@H]2C(=N)O[C@H]21", "barrier": 55, "error": 1}, {"product": "C#CN.C/N=N/C=O", "barrier": 55, "error": 1, "type": "retro-[2+2] cycloaddition"}, {"product": "C=NNC1C=C(N)O1", "barrier": 65, "error": 1, "type": "[1,3] hydrogen shift"}]}
{"reactant": "C[C@H]1NS[Si@](C)(N(C)N)C1=S", "reactions_kcal_mol": [{"product": "C[C@H]1NS[Si@](C)([N+](C)=N)[C@H]1[S-]", "barrier": 47, "error": 1, "type": "[1,4] hydrogen shift"}, {"product": "C[C@H]1NSN(C)[Si@](C)(N)C1=S", "barrier": 52, "error": 1}, {"product": "C[C@H]1N2S[Si@](C)(N(C)N)[C@]12S", "barrier": 56, "error": 1}, {"product": "C[C@H](C=S)NS[Si@@]1(C)NN1C", "barrier": 74, "error": 1}]}
{"reactant": "CC1(C)CCN2OC21O", "reactions_kcal_mol": [{"product": "CC1(C)CCN(O)C1=O", "barrier": 44, "error": 1}, {"product": "CC(C)(CC=N)C(=O)O", "barrier": 45, "error": 2}, {"product": "CC1(C)CCN1C(=O)O", "barrier": 46, "error": 2}, {"product": "CC1(C)CC=NC1(O)O", "barrier": 50, "error": 1}, {"product": "CC1(C)CCNOC1=O", "barrier": 52, "error": 1}, {"product": "C=C(C)CCNC(=O)O", "barrier": 56, "error": 1}, {"product": "CC1(C)CCC1(O)N=O", "barrier": 69, "error": 1}]}
{"reactant": "NC(=S)CBr.OC1(CCl)C=C1", "reactions_kcal_mol": [{"product": "N=C(CBr)S[C@H]1C[C@]1(O)CCl", "barrier": 30, "error": 1, "type": "addition"}, {"product": "N=C(CBr)S[C@H]1C[C@@]1(O)CCl", "barrier": 34, "error": 1, "type": "addition"}, {"product": "O[C@]1(CCl)C[C@@H]1NC(=S)CBr", "barrier": 45, "error": 1, "type": "addition"}, {"product": "O[C@]1(CCl)C[C@H]1NC(=S)CBr", "barrier": 51, "error": 1, "type": "addition"}]}
{"reactant": "N=C1CCCN=C1Cl", "reactions_kcal_mol": [{"product": "NC1=C(Cl)N=CCC1", "barrier": 70, "error": 1, "type": "[1,5] hydrogen shift"}, {"product": "C=C.C=NC(Cl)=C=N", "barrier": 82, "error": 1, "type": "retro-[4+2] cycloaddition"}, {"product": "C=CC(=N)C(Cl)N=C", "barrier": 102, "error": 1}, {"product": "ClC12N=C1CCCN2", "barrier": 103, "error": 1}, {"product": "CCC/N=C(/Cl)C#N", "barrier": 105, "error": 1}]}
{"reactant": "C=C(NF)OC.CC1C(O)=C1F", "reactions_kcal_mol": [{"product": "CO/C(C[C@]1(O)[C@H](C)[C@H]1F)=N/F", "barrier": 20, "error": 1, "type": "addition"}, {"product": "CO[C@](C)(NF)OC1=C(F)[C@@H]1C", "barrier": 23, "error": 1, "type": "addition"}, {"product": "CO[C@](C)(NF)[C@@]1(O)C(C)=C1F", "barrier": 32, "error": 1, "type": "addition"}]}
{"reactant": "CN(C=N)CCN=O", "reactions_kcal_mol": [{"product": "CN(C=N)C/C=N\\O", "barrier": 40, "error": 1}, {"product": "C/[N+](C=N)=C/CN[O-]", "barrier": 45, "error": 1, "type": "[1,3] hydrogen shift"}, {"product": "C=CN=O.CNC=N", "barrier": 59, "error": 1}, {"product": "C/N=C\\N.C=CN=O", "barrier": 64, "error": 1}, {"product": "C#N.CNCCN=O", "barrier": 67, "error": 1, "type": "loss of hydrogen cyanide"}, {"product": "CN1CC=NONC1", "barrier": 69, "error": 1}]}